[1,3] shift of a group, calculated reaction energy and barrier (gas phase, electronic energies; closed-shell steps only)

reaction energy, barrier in kcal/mol
- C=C1OCNC[SiH2]1 → O=C1CCNC[SiH2]1: -11.7 ± 0.5, 41.1 ± 0.5
- C=CC1(N(C)N)CC1 → CN(N)C1=CCCC1: -27.8 ± 0.6, 46.6 ± 2.1
- CC(C)(C)C1=CC(=O)OC1([O-])F → CC(C)(C)C1=C([O-])OC(=O)C1F: 4.7 ± 0.8, 13.9 ± 0.8
- CS/C=N/C(C)=N → CC(=N)N(C)C=S: -5.6 ± 0.5, 62.8 ± 0.5
- CPCC(=C=O)CBr → C=C(CPC)C(=O)Br: -10.3 ± 0.6, 29.6 ± 0.6
- C[C@@H]1C[C@H]1[CH+][SiH3] → [CH2+][C@@H]1[C@@H](C)[C@H]1[SiH3]: 1.8 ± 0.4, 5.9 ± 0.4
- C/C=C(/CCN(C)C)OC=S → C/C=C(/CCN(C)C)SC=O: -10.4 ± 0.8, 42.1 ± 0.8
- CC#CC(O)CN → CC(O)=C=CCN: 1.1 ± 0.5, 65.5 ± 0.5
- C[C@]12C[C@]1(C=S)C2 → CC12CSC=C1C2: 5.5 ± 0.6, 36.1 ± 0.5
- FC1N=C1CBr → C=C1C(F)N1Br: 27.1 ± 0.4, 58.9 ± 2.1